Isomers by computed energy, kJ/mol (electronic energies, gas phase; best shapes found; ±3 kJ/mol)

CC(=C/O)/C(Cl)=C(\C=O)CN  0
C/C(CO)=C(\Cl)C(=C=O)CN  24
C=C(CO)C1(Cl)C(O)=C1CN  170

COC(O)COP(=O)(O)O  0
COC1COP(O)(O)(O)O1  42
COP1(O)(O)OCC(O)O1  69
COC(O)C[OH+]P(=O)([O-])O  127
CO[C@H](O)[C@H]1OP1(O)(O)O  218